Computed reactions, easiest found (gas phase, electronic energies; products apart, ions in contact; closed-shell steps only)

CCCC1=C(N=C=O)C1S
  CCCC1=CC/1=N\C(=O)S   Ea = 141 ± 3 kJ/mol, reaction energy 0 ± 3 kJ/mol  ([1,5] shift of a group)
  CC/C=C1\C(=N/C=O)C1S   Ea = 219 ± 3 kJ/mol, reaction energy +64 ± 3 kJ/mol  ([1,5] hydrogen shift)
  CCC[C@H]1C2=NC(=O)S[C@@H]21   Ea = 255 ± 3 kJ/mol, reaction energy -8 ± 3 kJ/mol
  CCCC1=C(S)C/1=N\C=O   Ea = 265 ± 3 kJ/mol, reaction energy -4 ± 3 kJ/mol  ([1,5] hydrogen shift)


CCC12CN1OCC(=O)O2
  C=NC(=O)CC.C=O.[C-]#[O+]   Ea = 165 ± 3 kJ/mol, reaction energy -78 ± 3 kJ/mol
  CCC1C=NOCC(=O)O1   Ea = 234 ± 3 kJ/mol, reaction energy -53 ± 3 kJ/mol
  CCC12C[NH+]1OC=C([O-])O2   Ea = 305 ± 3 kJ/mol, reaction energy +219 ± 3 kJ/mol  (hydrogen shift)
  CCC12CN1OC=C(O)O2   Ea = 310 ± 3 kJ/mol, reaction energy +104 ± 3 kJ/mol  ([1,3] hydrogen shift)
  C/C=C1/CNOCC(=O)O1   Ea = 313 ± 3 kJ/mol, reaction energy -27 ± 3 kJ/mol
  CCC1=CN1OCC(=O)O   Ea = 341 ± 3 kJ/mol, reaction energy +122 ± 3 kJ/mol


N=C(N)C(=O)OO
  NC1(N)OOC1=O   Ea = 120 ± 2 kJ/mol, reaction energy +29 ± 2 kJ/mol
  N=C=[NH2+].O=C=O.[OH-]   Ea = 200 ± 9 kJ/mol, reaction energy +145 ± 9 kJ/mol
  N.N#CC(=O)OO   Ea = 279 ± 2 kJ/mol, reaction energy +92 ± 2 kJ/mol  (loss of ammonia)


CCN(C)OCC(C)Br
  C=NCC.CC(Br)CO   Ea = 237 ± 3 kJ/mol, reaction energy -70 ± 3 kJ/mol
  C/C=N/C.CC(Br)CO   Ea = 240 ± 3 kJ/mol, reaction energy -87 ± 3 kJ/mol
  Br.C/C=C/ON(C)CC   Ea = 250 ± 3 kJ/mol, reaction energy +83 ± 3 kJ/mol  (loss of hydrogen bromide)
  Br.C=CCON(C)CC   Ea = 258 ± 3 kJ/mol, reaction energy +103 ± 3 kJ/mol  (loss of hydrogen bromide)
  C=C(C)Br.CCN(C)O   Ea = 286 ± 3 kJ/mol, reaction energy +74 ± 3 kJ/mol